Substituent effects on [R]C1=NOCC1 (hydrogen shift), calculated (electronic energies, gas phase; closed-shell steps only; lowest routes found)

R = acetyl: CC(=O)C1=NOCC1 → CC(=O)C1=CC[OH+][N-]1

barrier, reaction energy (kJ/mol)
amino: 294 ± 2, 250 ± 2
dimethylamino: 295 ± 2, 254 ± 2
mercapto: 297 ± 2, 241 ± 2
fluoro: 299 ± 2, 246 ± 2
trifluoromethoxy: 299 ± 3, 244 ± 3
ethyl: 300 ± 2, 247 ± 2
methyl: 301 ± 2, 246 ± 2
tert-butyl: 301 ± 3, 248 ± 3
chloro: 301 ± 2, 243 ± 2
methoxy: 301 ± 2, 262 ± 2
cyanomethyl: 302 ± 2, 240 ± 2
allyl: 302 ± 2, 246 ± 2
acetoxy: 302 ± 3, 252 ± 3
aminomethyl: 302 ± 2, 246 ± 2
propargyl: 303 ± 2, 245 ± 2
fluoromethyl: 303 ± 2, 248 ± 2
chloromethyl: 304 ± 2, 250 ± 2
2-thienyl: 304 ± 3, 250 ± 3
4-fluorophenyl: 305 ± 4, 248 ± 4
methoxymethyl: 305 ± 2, 252 ± 2
propynyl: 305 ± 3, 249 ± 2
2-hydroxyethyl: 306 ± 2, 235 ± 2
cyano: 307 ± 2, 241 ± 2
2-furyl: 308 ± 3, 249 ± 3
trifluoromethyl: 308 ± 3, 243 ± 3
hydroxymethyl: 308 ± 2, 245 ± 2
vinyl: 309 ± 2, 255 ± 2
dihydroxyboryl: 309 ± 3, 246 ± 2
methylsulfonyl: 310 ± 3, 244 ± 3
methoxycarbonyl: 310 ± 3, 248 ± 3
difluoromethyl: 311 ± 2, 251 ± 2
acetamido: 312 ± 3, 241 ± 3
carbamoyl: 312 ± 2, 252 ± 2
acetyl: 315 ± 2, 254 ± 2
isopropenyl: 317 ± 2, 258 ± 2